Lowest calculated barriers found (electronic energies, gas phase; products apart; closed-shell steps only)

reaction, barrier, reaction energy (kcal/mol)
CC(=O)O[C@@H]1C[C@@H]1S(C)(=O)=O>>CC(=O)OC/C=C\S(C)(=O)=O,52.0 ± 0.8,-4.6 ± 0.8
CC(=O)O[C@@H]1C[C@@H]1S(C)(=O)=O>>CC(=O)OS(C)(=O)=CCC=O,60.2 ± 0.8,+31.6 ± 0.8
CC(=O)O[C@@H]1C[C@@H]1S(C)(=O)=O>>CC(=O)O.CS(=O)(=O)C1C=C1,60.3 ± 0.8,+37.7 ± 0.8
CC(=O)O[C@@H]1C[C@@H]1S(C)(=O)=O>>CC(=O)OC1CC1=S(C)(=O)O,66.2 ± 0.8,+50.6 ± 0.8
CC(=O)O[C@@H]1C[C@@H]1S(C)(=O)=O>>C=S(=O)(O)C1CC1OC(C)=O,66.2 ± 0.8,+47.3 ± 0.8
CC(=O)O[C@@H]1C[C@@H]1S(C)(=O)=O>>CC(=O)OC1C=S(C)(=O)OC1,69.9 ± 2.1,+26.9 ± 0.8
CC(=O)O[C@@H]1C[C@@H]1S(C)(=O)=O>>C=C=O.CS(=O)(=O)[C@H]1C[C@H]1O,70.5 ± 0.8,+36.7 ± 0.8
CC(=O)O[C@@H]1C[C@@H]1S(C)(=O)=O>>C=C(O)O[C@@H]1C[C@@H]1S(C)(=O)=O,79.2 ± 0.8,+26.8 ± 0.8
ClC[C@@H]1C[C@@H]1c1ccncc1>>Cl/C=C/CCc1ccncc1,71.6 ± 2.1,-4.5 ± 0.8
CC(C)CC(N)N>>CC(C)CC=N.N,57.7 ± 0.5,+12.5 ± 0.5
CC(C)CC(N)N>>CC(C)/C=C/N.N,73.2 ± 0.5,+14.5 ± 0.5
CC(C)CC(N)N>>CC(C)[CH-]C(N)[NH3+],74.4 ± 0.5,+71.9 ± 0.5
CC(C)CC(N)N>>CC(C)C.N=CN,96.2 ± 0.5,+8.7 ± 0.5
CC(C)CC(N)N>>CC(C)C(N)CN,114.9 ± 0.5,+3.5 ± 0.5
CC(C)CC(N)N>>CCC.NC1CN1,127.1 ± 0.6,+36.5 ± 0.5
F[C@@H]1OC2=C[C@@H]1C2>>C=C1C=CC(F)O1,12.2 ± 2.1,-101.8 ± 2.1
F[C@@H]1OC2=C[C@@H]1C2>>F[C@@H]1O[C][C@@H]2C[C@@H]21,12.6 ± 2.1,-47.5 ± 2.1
CN1OCN2NC2=C1C(=O)F>>C=NC(=N)/C(=C(/[O-])F)[N+](C)=O,13.6 ± 2.1,-46.5 ± 0.8
CN1OCN2NC2=C1C(=O)F>>C/N=C(/C(=O)F)C1=NN1.C=O,25.5 ± 0.8,-9.1 ± 0.8
CCC[C@@H](S)[C@@H](N)C#N>>CCCC=S.N=C=CN,55.7 ± 0.6,+51.0 ± 0.6
CCC[C@@H](S)[C@@H](N)C#N>>CCC[C@H]1SN[C][C@@H]1N,63.3 ± 0.6,+39.2 ± 0.6
CCC[C@@H](S)[C@@H](N)C#N>>CCC[C-](S)C([NH3+])C#N,64.1 ± 0.6,+58.8 ± 0.7
CCC[C@@H](S)[C@@H](N)C#N>>CC/C=C/S.N=C=CN,68.1 ± 0.6,+51.8 ± 0.6
CCC[C@@H](S)[C@@H](N)C#N>>CCC/C=C(\N)C#N.S,68.7 ± 0.6,+13.4 ± 0.6
CCC[C@@H](S)[C@@H](N)C#N>>CC/C=C/C(N)C#N.S,70.5 ± 0.7,+18.6 ± 0.6
CCC[C@@H](S)[C@@H](N)C#N>>CCCC=S.N#CCN,91.9 ± 0.6,+22.1 ± 0.6
COCCC(C)N>>C/C=C/COC.N,70.4 ± 0.5,+15.6 ± 0.5
COCCC(C)N>>C=CC(C)N.CO,71.5 ± 0.5,+16.6 ± 0.5
COCCC(C)N>>C=CCCOC.N,72.2 ± 0.5,+17.0 ± 0.5
COCCC(C)N>>CC=N.CCOC,86.1 ± 2.1,+17.4 ± 0.5
COCCC(C)N>>C.COCCC=N,86.2 ± 2.1,+15.7 ± 0.5
COCCC(C)N>>[CH2-][OH+]CCC(C)N,89.0 ± 0.5,+83.7 ± 0.5
COCCC(C)N>>C=O.CCC(C)N,89.1 ± 2.1,+8.9 ± 0.5
COCCC(C)N>>C=CN.CCOC,103.1 ± 0.5,+20.4 ± 0.5
COCC(N)Cc1ccncc1>>C=C1C=CN=CC1.COCC=N,69.7 ± 0.8,+52.7 ± 0.8
COCC(N)Cc1ccncc1>>CO[C@H]1[C@@H]2C=NCC=C2C[C@@H]1N,96.3 ± 0.8,+18.0 ± 0.8